Computed reactions, easiest found (electronic energies, gas phase; products apart; closed-shell steps only; from a machine-learned potential, ±0.5 kcal/mol)

Start: CC(=O)OCC(O)(O)S

| product | barrier (kcal/mol) | reaction energy (kcal/mol) |
|---|---|---|
| CC(=O)OCC(=O)O.S | 35 | -3 |
| CC(=O)OCC(O)=S.O | 39 | 6 |
| CC(=O)OCC(=O)S.O | 42 | 4 |
| C[C@@]1(O)OC[C@](O)(S)O1 | 43 | 8 |
| CC(=O)OC(O)(S)CO | 61 | 4 |

* * *

Start: N#CC(O)(O)CCl

| product | barrier (kcal/mol) | reaction energy (kcal/mol) |
|---|---|---|
| N#CC(=O)CCl.O | 47 | 12 |
| O=C(O)CCl.[C-]#[NH+] | 51 | 15 |
| N#CCC(O)(O)Cl | 61 | -10 |
| N#C/C(O)=C/Cl.O | 72 | 14 |
| CCl.N#CC(=O)O | 88 | 3 |

* * *

Start: O=C(O)C(O)(O)CBr

| product | barrier (kcal/mol) | reaction energy (kcal/mol) |
|---|---|---|
| O.O=C(O)C(=O)CBr | 44 | 12 |
| OC1(O)OC1(O)CBr | 50 | 28 |
| O.O=C(O)CBr.[C-]#[O+] | 51 | 13 |
| Br.O=C(O)CC(=O)O | 59 | -7 |
| O=C(O)C(O)(Br)CO | 61 | 6 |

* * *

Start: CC(=O)CC(C)(O)O

| product | barrier (kcal/mol) | reaction energy (kcal/mol) |
|---|---|---|
| C=C(C)O.CC(=O)O | 34 | 12 |
| CC(=O)CC(C)=O.O | 49 | 11 |
| C=C(O)CC(C)(O)O | 72 | 12 |
| C=C(O)CC(C)=O.O | 73 | 21 |
| C.CC(=O)CC(=O)O | 84 | 1 |
| C.CC(=O)C=C(O)O | 92 | 8 |

* * *

Start: CS(=O)(=O)CC(O)O

| product | barrier (kcal/mol) | reaction energy (kcal/mol) |
|---|---|---|
| C=S(C)(=O)O.O=CO | 48 | 50 |
| CS(=O)(=O)CC=O.O | 50 | 16 |
| CS(=O)(O)=CC(O)O | 66 | 48 |
| C=S(=O)(O)CC(O)O | 68 | 49 |

* * *

Start: COc1ccc(CC(O)(O)C(F)F)cc1

| product | barrier (kcal/mol) | reaction energy (kcal/mol) |
|---|---|---|
| COC1=CC=C2C[C@@](O)(C(F)F)O[C@H]2C1 | 80 | 23 |
| C=O.OC(O)(Cc1ccccc1)C(F)F | 112 | 14 |

* * *

Start: OC(O)COC(F)(F)F

| product | barrier (kcal/mol) | reaction energy (kcal/mol) |
|---|---|---|
| O.O=CCOC(F)(F)F | 48 | 13 |
| F.OC1COC(F)(F)O1 | 72 | 4 |
| OC(F)(F)F.OC1CO1 | 74 | 30 |
| O.O/C=C/OC(F)(F)F | 76 | 22 |
| O=C(O)COC(F)(F)F.[H][H] | 84 | 13 |
| COC(F)(F)F.O=CO | 84 | 1 |

* * *

Start: CC(=O)NC(C)(O)O

| product | barrier (kcal/mol) | reaction energy (kcal/mol) |
|---|---|---|
| CC(=N)O.CC(=O)O | 19 | 11 |
| CC(=O)NC(C)=O.O | 44 | 3 |
| CC(=O)/N=C(/C)O.O | 49 | 11 |

* * *

Start: CC(C)CC(O)(O)C=O

| product | barrier (kcal/mol) | reaction energy (kcal/mol) |
|---|---|---|
| CC(C)CC(=O)C=O.O | 45 | 10 |
| C=C(C)C.OC=C(O)O | 60 | 33 |
| C[C@@H]1C[C@@H](O)C(O)(O)C1 | 72 | -8 |
| CC(C)/C=C(/O)C=O.O | 76 | 19 |
| CC1(C)CC(O)(O)C1O | 83 | 6 |

* * *

Start: CC(O)(O)C(=O)O

| product | barrier (kcal/mol) | reaction energy (kcal/mol) |
|---|---|---|
| CC1(O)OC1=O.O | 40 | 39 |
| CC(=O)C(=O)O.O | 45 | 9 |
| CC1(O)OC1(O)O | 49 | 28 |
| CC(=O)O.O.[C-]#[O+] | 50 | 9 |
| C=C(O)C(=O)O.O | 67 | 15 |
| C.O=C(O)C(=O)O | 86 | 4 |

* * *

Start: N#CCC(O)O

| product | barrier (kcal/mol) | reaction energy (kcal/mol) |
|---|---|---|
| C=C=N.O=CO | 47 | 27 |
| N#CCC=O.O | 48 | 14 |
| CC#N.O=CO | 70 | -1 |
| N#CCC(=O)O.[H][H] | 84 | 13 |
| N=C=CC(O)O | 94 | 27 |

* * *

Start: OC(O)CCCl

| product | barrier (kcal/mol) | reaction energy (kcal/mol) |
|---|---|---|
| O.O=CCCCl | 45 | 12 |
| C=CC(O)O.Cl | 61 | 21 |
| Cl.OC1CCO1 | 70 | 30 |
| O.O/C=C/CCl | 74 | 19 |
| CC(Cl)C(O)O | 78 | -2 |
| O=C(O)CCCl.[H][H] | 81 | 9 |
| CCCl.O=CO | 84 | 1 |